Calculated reactions, lowest barriers found (gas phase, electronic energies; reactants and products apart; from a machine-learned potential, ±0.8 kcal/mol)

From C=CC[SiH2]C.CC(CN)SO

| product | barrier (kcal/mol) | reaction energy (kcal/mol) | kind |
|---|---|---|---|
| C=CC[Si@@H](C)NC[C@@H](C)SO.[H][H] | 43.0 | -6.6 |  |
| C[SiH2]C[C@@H](C)OS[C@H](C)CN | 50.2 | -15.1 | addition |
| C[SiH2]C[C@@H](C)NC[C@@H](C)SO | 56.0 | -16.4 | addition |
| C[SiH2]CCCC(C)(CN)SO | 88.9 | -23.8 | addition |
| C[SiH2]CCC[C@@H](N)[C@H](C)SO | 94.3 | -20.3 | addition |